Calculated start, saddle point and product (gas phase, no zero-point energy; ±0.4 kcal/mol)

CN(C)C[C]O → CN(C)/C=C\O ([1,2] hydrogen shift)

Reactant (Å):
C 1.5 0.8 1.7
O 1.0 -0.2 2.3
C 0.7 1.0 0.4
N -0.2 -0.2 0.1
C -1.5 0.2 -0.4
C 0.5 -1.1 -0.8
H 0.3 -0.6 1.7
H 1.4 1.2 -0.4
H 0.1 1.9 0.5
H -1.4 0.7 -1.4
H -2.0 0.9 0.3
H -2.1 -0.7 -0.5
H 1.5 -1.4 -0.4
H 0.7 -0.7 -1.8
H -0.1 -2.0 -0.9

Transition state (Å), 24.8 kcal/mol above it:
C 1.4 0.9 1.5
O 1.2 -0.2 2.3
C 0.6 0.9 0.4
N -0.3 -0.2 0.0
C -1.4 0.3 -0.8
C 0.5 -1.3 -0.6
H 0.4 -0.7 1.9
H 0.8 1.7 -0.4
H 0.4 1.7 1.4
H -1.1 0.7 -1.8
H -2.0 1.0 -0.3
H -2.1 -0.6 -1.0
H 1.3 -1.6 -0.0
H 0.8 -1.0 -1.6
H -0.2 -2.1 -0.8

Product (Å), at -43.2 kcal/mol:
C 0.9 1.1 1.5
O 0.5 0.3 2.5
C 0.6 0.8 0.3
N -0.2 -0.3 -0.0
C -1.4 0.0 -0.7
C 0.6 -1.3 -0.9
H -0.0 -0.4 2.1
H 0.9 1.5 -0.6
H 1.4 2.0 1.8
H -1.3 0.5 -1.7
H -2.0 0.7 -0.1
H -2.0 -0.9 -0.9
H 1.5 -1.5 -0.3
H 0.8 -0.8 -1.8
H 0.0 -2.2 -1.0

Changing bonds at start, saddle and product (Å; atoms numbered as listed): C3–H9 1.09, 1.34, 2.13; C1–H9 2.10, 1.30, 1.08